Computed activation energies (gas phase, no zero-point energy; closed-shell steps only; ±0.5 kcal/mol)

From COC/C(N)=C/O
* COCC(N)C=O, barrier 69.6 kcal/mol
* C=C(N)C=O.CO, barrier 72.3 kcal/mol  (loss of methanol)
* COCC(=N)C=O.[H][H], barrier 75.6 kcal/mol  (loss of hydrogen)
* C[C@H](O)[C@@]1(N)CO1, barrier 75.8 kcal/mol
* CO/C=C(\N)C=O.[H][H], barrier 89.3 kcal/mol  (loss of hydrogen)